Isomers by computed energy, kcal/mol (gas phase, electronic energies; best shapes found; ±0.7 kcal/mol)

| isomer | energy |
|---|---|
| CC(Cl)=C=C1COC(C)[SiH2]1 | 0.0 |
| C/C(Cl)=C1/[C@H]2O[C@H](C)[SiH2][C@@H]12 | 2.2 |
| C=C[SiH2]C(=C=C(C)Cl)CO | 5.2 |
| C=C(Cl)C#C[SiH2]C(C)OC | 13.6 |
| C=COCC(=[SiH2])/C=C(\C)Cl | 23.5 |
| C/C(Cl)=[C-]\C1=[SiH]C(C)[OH+]C1 | 58.1 |
| C/C(Cl)=[C-]/C1=[SiH]C(C)[OH+]C1 | 62.2 |

---

| isomer | energy |
|---|---|
| C=CC(/C=C\C)=C(\C)C#N | 0.0 |
| C=C/C=C(\C=C)C(C)=C=N | 24.5 |
| C=C/C=C(/C=C)C(C)=C=N | 24.5 |
| C=CC(=C=CC)C(C)=C=N | 37.8 |
| C=CC(=C=CC)C1(C)C=N1 | 55.3 |

---

| isomer | energy |
|---|---|
| NOS1=NC(O)=NC1N | 0.0 |
| NON1C(=O)NSC1N | 8.8 |
| NON1C(O)=NSC1N | 15.8 |
| N=CN(ON)/C(O)=N\S | 27.4 |

---

| isomer | energy |
|---|---|
| O=C(F)/C=C\OC(=O)F | 0.0 |
| O=C/C=C(/F)OC(=O)F | 17.2 |
| O=C(F)OC(F)=C=CO | 42.7 |

---

| isomer | energy |
|---|---|
| C=CC(=O)C(=O)C#N | 0.0 |
| O=C=C=CCN=C=O | 8.5 |
| O=C1C2=CCN=C1O2 | 103.5 |

---

| isomer | energy |
|---|---|
| C[C@@]1(Cl)CCCO[C@@H]1F | 0.0 |
| C[C@@H]1[C@H](Cl)CCO[C@@H]1F | 1.1 |
| C=CC[C@@](C)(Cl)[C@H](O)F | 10.5 |